[4+2] cycloaddition: 6 computed examples (electronic energies, gas phase; relative to separate molecules; machine-learned potential)

(reaction energy, barrier; kJ/mol)
C#N.FCOc1ccccc1 → FCO[C@]12C=C[C@H](C=C1)N=C2: 111 ± 4, 195 ± 3
C1=CCC=C1.Nc1ccc(CF)cc1 → NC1=CC=C(CF)[C@@H]2[C@H]1[C@@H]1C=C[C@H]2C1: 4 ± 4, 131 ± 4
C1=CCC=C1.COC(=O)CF → CO[C@@]1(CF)O[C@@H]2C=C[C@H]1C2: 17 ± 3, 144 ± 3
C=CO.FCc1ccccc1 → O[C@@H]1C[C@H]2C=C[C@]1(CF)C=C2: 7 ± 3, 155 ± 3
C=CC(=C)OC.CC(=O)CF → COC1=CCC(C)(CF)OC1: -89 ± 3, 134 ± 3
C1=CCC=C1.CC(=O)OC(C)=O → CC(=O)O[C@@]1(C)O[C@@H]2C=C[C@H]1C2: -16 ± 2, 122 ± 2